Loss of isocyanic acid, calculated (gas phase, electronic energies; products apart; closed-shell steps only; ±0.6 kcal/mol)

barrier, reaction energy in kcal/mol
CC1(C(N)=O)OCS1>>CC1OCS1.N=C=O  89.2  +19.5
C[C@@H]1C[C@]1(S)OC#N>>CC1C=C1S.N=C=O  42.3  +13.8
N#CO[C@@H]1C[C@@H]1CS>>N=C=O.SCC1C=C1  48.1  +15.2
NC(=O)CC(N)(O)C(F)(F)F>>CC(N)(O)C(F)(F)F.N=C=O  90.0  +17.7
NC(=O)C1(Cl)[C@@H](F)[C@@H]1F>>F[C@@H]1C(Cl)[C@H]1F.N=C=O  82.0  +17.1
C[C@@H]1C[C@]1(S)OC#N>>CC1CC1=S.N=C=O  31.1  -1.7